Calculated barriers (electronic energies, gas phase; relative to separate molecules; closed-shell steps only)

**N#C/C=C/O.c1ccoc1**
  N#C[C@@H]1[C@@H](O)[C@@H]2C=C[C@H]1O2   barrier 26.2 ± 0.7 kcal/mol
  N#C[C@@H](C=O)[C@H]1C=COC1   barrier 32.1 ± 0.7 kcal/mol
  N#C[C@@H](C=O)[C@@H]1C=COC1   barrier 32.2 ± 0.7 kcal/mol
  N#C[C@@H](C=O)[C@H]1CC=CO1   barrier 33.4 ± 0.7 kcal/mol
  O[C@@H]1C=C=N[C@@H]2C=CO[C@H]12   barrier 42.1 ± 0.7 kcal/mol
  O[C@@H]1C=C=N[C@H]2C=CO[C@@H]12   barrier 46.4 ± 0.7 kcal/mol
  N#C/C=C(/O)C1C=CCO1   barrier 47.8 ± 0.7 kcal/mol
  O[C@@H]1C=C=N[C@@H]2OC=C[C@H]12   barrier 51.4 ± 0.7 kcal/mol
  N#C/C(=C/O)C1C=CCO1   barrier 54.4 ± 0.7 kcal/mol
  OC=C=C=NC1C=COC1   barrier 60.9 ± 0.7 kcal/mol
**CP(C)/C=C/O.NN**
  CP(C)CC(O)NN   barrier 45.9 ± 0.6 kcal/mol
**COc1ccc(/C=C/O)cc1.NN**
  COc1ccc(CC=O)cc1.NN   barrier 24.1 ± 0.9 kcal/mol
**N#CC/C=C/O.NN**
  N=C(C/C=C/O)NN   barrier 53.5 ± 0.6 kcal/mol
  N#CCC(CO)NN   barrier 57.5 ± 0.6 kcal/mol
  N#CCCC(O)NN   barrier 75.9 ± 0.6 kcal/mol
**NN.O=C(O)/C=C/O**
  NNC(O)(O)/C=C/O   barrier 37.6 ± 0.6 kcal/mol
  NNC(=O)/C=C/O.O   barrier 42.1 ± 0.6 kcal/mol
**NN.O/C=C/Oc1ccccc1**
  NNC([CH-][OH2+])Oc1ccccc1   barrier 56.1 ± 0.8 kcal/mol
  NN[C@@H]1C=CC=C[C@H]1O/C=C/O   barrier 70.2 ± 0.9 kcal/mol
**CC(C)/C=C\O.NN**
  CC(C)CC(O)NN   barrier 50.5 ± 0.6 kcal/mol
**O/C=C\C(F)F.[N-]=[N+]=N**
  O[C@@H]1NN=N[C@@H]1C(F)F   barrier 20.8 ± 0.6 kcal/mol
  O[C@@H]1N=NN[C@@H]1C(F)F   barrier 24.8 ± 0.6 kcal/mol
  [N-]=[N+]=NC(O)CC(F)F   barrier 25.8 ± 0.6 kcal/mol
**COC(=O)/C=C\O.[N-]=[N+]=N**
  COC(=O)[C@@H]1NN=N[C@@H]1O   barrier 28.5 ± 0.7 kcal/mol
  COC(O)(/C=C\O)N=[N+]=[N-]   barrier 32.6 ± 0.7 kcal/mol
  COC(=O)[C@@H]1N[C@@H]1O.N#N   barrier 41.5 ± 0.7 kcal/mol
  COC1(/C=C\O)NN=NO1   barrier 42.6 ± 0.7 kcal/mol
**C=CO.[N-]=[N+]=N**
  CC(O)N=[N+]=[N-]   barrier 21.1 ± 0.4 kcal/mol
  OC1CN=NN1   barrier 21.8 ± 0.4 kcal/mol
  N/N=N\CC=O   barrier 22.5 ± 0.4 kcal/mol
  OC1CNN=N1   barrier 24.6 ± 0.4 kcal/mol
  [N-]=[N+]=NCCO   barrier 32.7 ± 0.4 kcal/mol
  C=C[OH+][NH-].N#N   barrier 45.3 ± 2.0 kcal/mol
**Br.O/C=C/c1ccccc1**
  OC(Br)Cc1ccccc1   barrier 22.3 ± 0.7 kcal/mol
  OCC(Br)c1ccccc1   barrier 32.7 ± 0.7 kcal/mol
  OC(Br)/C=C1\C=CC=CC1   barrier 35.7 ± 0.7 kcal/mol
  O/C=C/C1=CC(Br)CC=C1   barrier 36.3 ± 0.8 kcal/mol
  O/C=C/[C@@H]1C=CC=C[C@H]1Br   barrier 46.4 ± 0.8 kcal/mol
**Br.O/C=C/Cl**
  OC(Br)CCl   barrier 25.5 ± 0.3 kcal/mol
  OCC(Cl)Br   barrier 39.2 ± 0.4 kcal/mol
  Cl.O/C=C/Br   barrier 67.7 ± 0.4 kcal/mol